Isomers by computed energy, kcal/mol (gas phase, electronic energies; best shapes found; ±0.6 kcal/mol)

CC#CCS(C)(=O)=O < CC1=CC1S(C)(=O)=O < C=S1(=O)CC=C(C)O1 < CC#CC=S(C)(=O)O
0.0, 15.1, 22.1, 40.1